Computed reactions, easiest found (gas phase, no zero-point energy; reactants and products apart; closed-shell steps only)

reaction, reaction energy, barrier (kcal/mol)
C=C(CO)N1CC1 >> CC1(N2CC2)CO1  5.5 ± 0.5  55.6 ± 0.6
C=C(CO)N1CC1 >> CC(C[O-])=[N+]1CC1  43.0 ± 0.5  56.6 ± 0.5
C=C(CO)N1CC1 >> C/C(CO)=[N+]1\[CH-]C1  42.7 ± 0.5  70.0 ± 0.5
C=C(CO)N1CC1 >> C=C1COC[NH+]1[CH2-]  49.1 ± 0.5  79.9 ± 0.5
C=C(CO)N1CC1 >> C=CN1CC1.C=O  21.7 ± 0.5  107.3 ± 0.5
C[C@@H]1/C(=N\O)[C@@H]1CN >> CC/C(=C/CN)N=O  -8.2 ± 0.6  55.2 ± 0.6
C/C=C\C1=C([SiH](C)C)CC1 >> C=C/C=C1/CCC1[SiH](C)C  0.0 ± 0.7  37.8 ± 0.7
C/C=C\C1=C([SiH](C)C)CC1 >> CC/C=C1/CCC1=[Si](C)C  21.6 ± 0.7  42.5 ± 0.7
C/C=C\C1=C([SiH](C)C)CC1 >> C=CC=C=C(CC)[SiH](C)C  4.5 ± 0.7  72.8 ± 0.7
C/C=C\C1=C([SiH](C)C)CC1 >> CC/C=C1\[C@@H]2C[C@]12[SiH](C)C  23.7 ± 0.7  81.4 ± 0.7
C/C=C\C1=C([SiH](C)C)CC1 >> C[C@@H]1CC2=C(CC2)[Si@H](C)C1  -12.8 ± 0.7  94.4 ± 0.8
O=C(F)C1=NN(S)S1 >> O=C(F)C(=S)/N=N/S  -6.1 ± 0.6  11.2 ± 2.1
PN1CO[C@@H]2S[C@@H]21 >> C=[N+](P)C([S-])C=O  22.6 ± 0.5  28.6 ± 0.5
PN1CO[C@@H]2S[C@@H]21 >> PN1COC(=S)C1  -9.0 ± 0.5  44.9 ± 0.5
PN1CO[C@@H]2S[C@@H]21 >> PN1COCC1=S  -15.8 ± 0.5  48.3 ± 0.6
PN1CO[C@@H]2S[C@@H]21 >> PN1COC=C1S  4.1 ± 0.5  49.4 ± 0.5
PN1CO[C@@H]2S[C@@H]21 >> PSC1C=NCO1  -12.7 ± 0.5  52.9 ± 0.5
PN1CO[C@@H]2S[C@@H]21 >> PN1COC1C=S  23.6 ± 0.5  59.0 ± 0.6
CCSC1=CS1.NSCCC=O >> CCS[C-]1C2OC(CCSN)[S+]12  9.2 ± 0.8  20.7 ± 0.8